Computed reactions, easiest found (electronic energies, gas phase; products apart; closed-shell steps only; machine-learned potential)

**CC1=C(C(=O)P)C(O)N1**

| product | barrier (kJ/mol) | reaction energy (kJ/mol) |
|---|---|---|
| CC(=N)/C(=C/O)C(=O)P | 56 ± 3 | -89 ± 3 |
| CC1=C(C(O)=P)C(O)N1 | 192 ± 3 | +24 ± 3 |
| CC1=NC(O)/C1=C(\O)P | 303 ± 3 | +24 ± 3 |

---

**C=C1CCCCC1(C)C#N**

| product | barrier (kJ/mol) | reaction energy (kJ/mol) |
|---|---|---|
| C=CCC(C)(C#N)C(=C)C | 289 ± 3 | +94 ± 3 |
| C=CCC/C(C)=C(/C)C#N | 289 ± 3 | +77 ± 3 |
| CC1=CCCCC1(C)C#N | 326 ± 9 | -8 ± 3 |
| C=CCCC(=C)C(C)=C=N | 330 ± 3 | +186 ± 3 |
| C=C1C[C@H]2CC[C@]1(C)C2=N | 417 ± 3 | +46 ± 3 |

---

**C=C1C=CC(F)(F)N1**

| product | barrier (kJ/mol) | reaction energy (kJ/mol) |
|---|---|---|
| C=C1C=CC(F)=N1.F | 200 ± 2 | +55 ± 2 |
| C=C1C=C=C(F)N1.F | 271 ± 2 | +288 ± 2 |
| CC1=NC(F)(F)C=C1 | 332 ± 2 | +9 ± 2 |

---

**COC1(F)N=CCB(C)S1**

| product | barrier (kJ/mol) | reaction energy (kJ/mol) |
|---|---|---|
| COC(=S)/N=C\CB(C)F | 74 ± 3 | -64 ± 3 |
| COC1=NC=CB(C)S1.F | 138 ± 3 | -21 ± 3 |
| COC1=NC(F)CB(C)S1 | 212 ± 3 | -35 ± 3 |
| C=O.CB1CCN=C(F)S1 | 213 ± 3 | +63 ± 3 |